Isomers, calculated energies in kcal/mol (gas phase, electronic energies; best shapes found; from a machine-learned potential, ±0.6 kcal/mol)

| isomer | energy |
|---|---|
| CC1(C)PCCC1CO | 0.0 |
| C[C@H]1C[C@@H](P)C[C@H]1CO | 6.2 |
| C[C@H]1COC[C@@H]1CCP | 12.2 |
| C[C@H]1COC[C@H]1CCP | 13.5 |
| C=C(C)C(CO)CCP | 19.8 |
| CC1(C)OCC1CCP | 23.4 |

| isomer | energy |
|---|---|
| O[C@H]1C=N[C@H](S)C1 | 0.0 |
| [O-][N+]1=CCCC1S | 30.3 |
| ON1C=CCC1S | 34.9 |
| O[N+]1=CCCC1[S-] | 40.8 |
| O[NH+]1C=CCC1[S-] | 50.3 |
| [O-][NH+]1C=CCC1S | 54.4 |

| isomer | energy |
|---|---|
| CCC1CCC(C)=C1F | 0.0 |
| C[C@H]1CC[C@@H]2CC[C@@]21F | 4.0 |
| C/C=C\CC/C(C)=C/F | 20.4 |

| isomer | energy |
|---|---|
| N#CC[C@H]1C[SiH2]O[C@H]1O | 0.0 |
| O=C(O)C1CC=N[SiH2]C1 | 4.9 |
| N#CCC(C[SiH3])C(=O)O | 21.0 |
| N=C1CC(C[SiH3])C(=O)O1 | 22.8 |
| OC(O)C1C=C=N[SiH2]C1 | 53.1 |

| isomer | energy |
|---|---|
| C/C(F)=N\POS | 0.0 |
| CC(F)N1OP1S | 14.0 |
| C/C(F)=N\OPS | 14.2 |

| isomer | energy |
|---|---|
| Oc1ccc[nH]1 | 0.0 |
| OC1=NC=CC1 | 3.8 |
| OC1C=CC=N1 | 16.4 |
| N=C/C=C\C=O | 22.3 |
| OC1C=CN=C1 | 22.7 |
| On1cccc1 | 39.1 |

| isomer | energy |
|---|---|
| C/N=C(/C)C(C)=C=O | 0.0 |
| C/N=C1\CC(=O)C1C | 1.0 |
| C=C(NC)C(C)=C=O | 2.5 |
| CN/C(C)=C1/CC1=O | 23.0 |
| [CH2-][NH+]1C(=O)C(C)=C1C | 61.5 |

| isomer | energy |
|---|---|
| OC1SCCC1(S)S | 0.0 |
| OC(S)C(=S)CCS | 12.9 |
| O[C@H]1S[C@@]1(S)CCS | 15.0 |
| O/C(S)=C(/S)CCS | 15.2 |
| OC(S)/C(S)=C\CS | 19.1 |
| [OH2+]C([S-])C(=S)CCS | 43.8 |

| isomer | energy |
|---|---|
| C=C(C#N)N(C)C(Br)Br | 0.0 |
| C=C(Br)C(=N)/C(Br)=N/C | 6.0 |
| C=CN(C)C(Br)(Br)C#N | 9.6 |
| C=C1C(=N)C(Br)(Br)N1C | 14.9 |

| isomer | energy |
|---|---|
| NCC(B(O)O)C(=O)O | 0.0 |
| NCC(B(O)O)=C(O)O | 15.8 |
| NCC1B(O)OC1(O)O | 33.7 |